Calculated reactions (gas phase, electronic energies; relative to separate molecules; closed-shell steps only)

Reactions of C#N.N
* N=CN, Ea = 230 ± 1 kJ/mol

* * *

Reactions of CSC#N.N
* CSC(=N)N, Ea = 207 ± 1 kJ/mol
* CS.N#CN, Ea = 235 ± 1 kJ/mol
* C[NH3+].N#C[S-], Ea = 257 ± 2 kJ/mol

* * *

Reactions of CC1C(=O)N1S.O[C@H]1C[C@]1(F)Br
* C[C@H](NS)C(=O)O[C@H]1C[C@]1(F)Br, Ea = 123 ± 4 kJ/mol

* * *

Reactions of C=[N+](C)C[SiH3]
* C[N+]1(C)C[SiH2]1, Ea = 178 ± 2 kJ/mol
* C=[N+](C)[SiH2]C, Ea = 260 ± 2 kJ/mol
* C[N+]1=C[SiH2]C1.[H][H], Ea = 304 ± 2 kJ/mol
* C=[N+](C)C=[SiH2].[H][H], Ea = 330 ± 2 kJ/mol
* C[N+](C)=C[SiH3], Ea = 331 ± 2 kJ/mol
* C=[N+]1C[SiH2]C1.[H][H], Ea = 348 ± 2 kJ/mol

* * *

Reactions of C=C1C=C(C)P(CO)N1
* C=C1CC(C)=PN1.C=O, Ea = 178 ± 3 kJ/mol
* C=O.Cc1cc(C)p[nH]1, Ea = 186 ± 3 kJ/mol
* CC1=CC(C)=P(CO)=N1, Ea = 288 ± 3 kJ/mol
* CC(=N)/C=C(C)\P=C/O, Ea = 288 ± 3 kJ/mol
* C=C1CC2(C)OCP2N1, Ea = 290 ± 3 kJ/mol
* C=C1NP2CO[C@H]1[C@@H]2C, Ea = 312 ± 3 kJ/mol

* * *

Reactions of C#N.Cc1ccc(C#N)cc1
* CC1=C[C@H]2C=N[C@@H]1C=C2C#N, Ea = 186 ± 3 kJ/mol
* CC1=CC2N=CN=C=C2C=C1, Ea = 268 ± 3 kJ/mol

* * *

Reactions of C[C@H]1[C@@](N)(O)N=C2OC[C@@]21O
* C[C@@H](C(N)=O)[C@@]1(O)COC1=N, Ea = 154 ± 3 kJ/mol
* C[C@H]1C(=O)N=C2OC[C@@]21O.N, Ea = 158 ± 3 kJ/mol

* * *

Reactions of BC.C[Si](C)(C)C#N
* CB/N=C\[Si](C)(C)C, Ea = 32 ± 2 kJ/mol